Calculated reaction energies (gas phase, electronic energies; products apart; closed-shell steps only; ±0.6 kcal/mol)

From OCC1(O)CC=NO1

| product | reaction energy (kcal/mol) |
|---|---|
| O=C(CO)C/C=N\O | 7.2 |
| O=NCCC(=O)CO | 22.6 |
| O.OCc1ccno1 | 3.7 |
| CC#N.O=C(O)CO | -34.9 |
| O[C@]12CO[C@H](C1)NO2 | 15.0 |
| C=C=N.O=C(O)CO | -7.0 |